Calculated relative energies of isomers, kcal/mol (gas phase, no zero-point energy; best shapes found; from a machine-learned potential)

COc1ccc(C(C)[O-])cc1  0.0
COc1c[c-]c(C(C)O)cc1  13.9 ± 0.5
COc1ccc([C-](C)O)cc1  19.1 ± 2.1
[CH2-]C(O)c1ccc(OC)cc1  25.4 ± 0.5
C/C=C1/C=CC(OC)=CC1[O-]  28.2 ± 0.4
COC12C=C[C-](C=C1)C(C)O2  61.0 ± 0.5

N#CCC=C=C=S  0.0
C=CC#CSC#N  9.6 ± 0.5
C=C=C=C1SC1=N  35.7 ± 0.5
C=CC1=[C-][S+]1C#N  48.1 ± 0.5
C1=CCN=C2SC=12  71.3 ± 0.6

COC(C)=C=C1CCC(=O)C1  0.0
COC(C)=C=C=CCC(C)=O  20.7 ± 0.5
C=C(O)CC=C=C=C(C)OC  31.8 ± 0.5

C=[PH](F)C1(Cl)OCNCC1C  0.0
C[C@@H]1CNCO[C@]1(Cl)PCF  6.5 ± 0.8
CC(CNCO)/C(Cl)=P/CF  17.9 ± 0.8